Calculated reaction energies (electronic energies, gas phase; reactants and products apart; closed-shell steps only)

Reactions of C=C[C@H]1C[C@H]1C
  C=CC/C=C/C   ΔE = -5.9 ± 0.2 kcal/mol

Reactions of C=C[C@H]1C[C@@H]1c1ccc(F)cc1
  C=C(/C=C\C)c1ccc(F)cc1   ΔE = -9.6 ± 0.8 kcal/mol
  C=C=CC/C=C1\C=CC(F)=CC1   ΔE = 37.1 ± 0.8 kcal/mol

Reactions of NC(=O)[C@H]1C[C@@H]1/C=C\Br
  N=C(O)[C@H]1C[C@@H]1/C=C\Br   ΔE = 12.6 ± 0.6 kcal/mol
  C=C(/C=C\CBr)C(N)=O   ΔE = -6.1 ± 0.6 kcal/mol
  N/C(O)=C/C=C/C=C\Br   ΔE = 9.3 ± 0.6 kcal/mol
  N/C(O)=C1\CC1/C=C\Br   ΔE = 34.0 ± 0.6 kcal/mol
  C[C@H](/C=C\Br)[C@H]1OC1=N   ΔE = 33.9 ± 0.6 kcal/mol

Reactions of C#CC(C)(PO)C(=C)CC
  C#C/C(C)=C(/C)CC.O=P   ΔE = 23.4 ± 0.7 kcal/mol
  C=C(CC)C1(C)C(=C)P1O   ΔE = -7.8 ± 0.7 kcal/mol
  C#CCC.C=C=C(C)PO   ΔE = 35.0 ± 0.7 kcal/mol

Reactions of C[C@H]1C=C(OCO)[C@@H](N)S1
  C=O.C[C@H]1CC(=O)[C@@H](N)S1   ΔE = 6.0 ± 0.7 kcal/mol
  CC(=S)C/C(=C/N)OCO   ΔE = 14.3 ± 0.7 kcal/mol
  C=O.C[C@H]1C=C(O)[C@@H](N)S1   ΔE = 10.9 ± 0.7 kcal/mol
  CC(S)/C=C(\C=N)OCO   ΔE = 16.7 ± 0.7 kcal/mol

Reactions of POCSC1=COSC1
  C=C(C=O)SCOPS   ΔE = -28.6 ± 0.6 kcal/mol
  C=O.PC1OSCC1=S   ΔE = 23.6 ± 0.6 kcal/mol
  C1OPC2(COSC2)S1   ΔE = -21.1 ± 0.6 kcal/mol

Reactions of N#CC[C@H]1C[C@@H]1/C=C\C(N)=O
  N#CC[C@H]1C[C@@H]1/C=C\C(=N)O   ΔE = 12.2 ± 0.8 kcal/mol

Reactions of C[C@]1(S)[C@@H](C#N)[C@H]1CO
  CC(=S)C(C=C=N)CO   ΔE = 15.0 ± 0.6 kcal/mol
  CC(S)(C=C=N)/C=C/O   ΔE = 18.2 ± 0.6 kcal/mol
  CC(=S)C(C#N)CCO   ΔE = -8.6 ± 0.6 kcal/mol
  C=C(S)C(C=C=N)CO   ΔE = 20.4 ± 0.6 kcal/mol
  C[C@]1(S)[C@H]2C(=N)OC[C@H]21   ΔE = -4.5 ± 0.6 kcal/mol
  C=C1[C@H](C#N)[C@]1(C)S.O   ΔE = 23.4 ± 0.6 kcal/mol
  C=C1[C@H](CO)[C@@H]1C#N.S   ΔE = 31.9 ± 0.6 kcal/mol

Reactions of CC#CC(=O)S.S=C1CN=CS1
  C=C=C(SC1CN=CS1)C(=O)S   ΔE = -14.8 ± 0.8 kcal/mol
  C/C(=C\C(=O)S)C1N=CC(=S)S1   ΔE = -40.7 ± 0.9 kcal/mol
  C=C=C(C(=O)S)C1NCC(=S)S1   ΔE = -16.4 ± 0.9 kcal/mol
  CC1=C(C(=O)S)SC12CN=CS2   ΔE = -32.6 ± 0.8 kcal/mol

Reactions of CS/C=C\[C@H]1C[C@H]1N
  CSC/C=C\CC=N   ΔE = -8.6 ± 0.6 kcal/mol
  CSC/C=C/CC=N   ΔE = -8.9 ± 0.6 kcal/mol
  CS/C=C\CCC=N   ΔE = -11.0 ± 0.6 kcal/mol
  C=C(/C=C\SC)CN   ΔE = -7.4 ± 0.6 kcal/mol
  C.NC1C/C1=C\C=S   ΔE = 23.9 ± 0.6 kcal/mol

Reactions of C=C=C(C)C(N)(Cl)Br
  C=C=C(C)C(=N)Br.Cl   ΔE = 9.8 ± 0.6 kcal/mol
  Br.C#C/C(C)=C(/N)Cl   ΔE = 15.1 ± 0.6 kcal/mol
  C=C(Cl)/C(C)=C(/N)Br   ΔE = -13.9 ± 0.6 kcal/mol
  CC#CC.N=C(Cl)Br   ΔE = 18.3 ± 0.6 kcal/mol

Reactions of C=CC/C=C/[C@H]1C[C@@H]1COC
  C=CCC/C=C\C(=C)COC   ΔE = -6.0 ± 0.4 kcal/mol